Computed reactions, easiest found (electronic energies, gas phase; relative to the pair in contact; closed-shell steps only; ±3 kJ/mol)

Reactions of COC(=O)CC(C)=O.[Cl-]
* COC(C)(Cl)CC(=O)[O-], ΔE = 48 kJ/mol; Ea = 321 kJ/mol